Loss of hydrogen bromide: 10 computed examples (electronic energies, gas phase; products apart; closed-shell steps only)

(barrier, reaction energy; kcal/mol)
- N[C@H](/C=N/O)[C@](N)(F)Br → Br.N=C(F)C(N)/C=N/O: 23.4 ± 0.7, +15.7 ± 0.7
- CNC(Br)=C(C)C → Br.CN=C=C(C)C: 29.3 ± 0.6, +23.5 ± 0.6
- NS[C@]1(Br)CCC[C@]1(O)F → Br.NSC1=CCCC1(O)F: 33.2 ± 0.7, +17.8 ± 0.7
- C=C(CC)C(C)(C)Br → Br.C=C(C)C(=C)CC: 41.9 ± 0.6, +19.0 ± 0.6
- C=C=C(CBr)C1CO1 → Br.C#CC(=C)C1CO1: 46.0 ± 0.6, +20.4 ± 0.6
- CC/N=C(\Br)N(O)S → Br.CCN1C(=O)N1S: 46.8 ± 0.6, +7.2 ± 0.6
- CC/C=C(\S)Br → Br.CCC=C=S: 48.5 ± 0.4, +18.2 ± 0.4
- CC1OB/C1=C\CBr → Br.C=C=C1BOC1C: 57.3 ± 2.1, +28.9 ± 0.6
- CNO[C@](C)(F)[C@@](C)(Br)CN → Br.C=C(CN)C(C)(F)ONC: 59.7 ± 0.8, +22.4 ± 0.8
- C/C(N)=C(\Br)C(C)C → Br.CC(C)=C=C(C)N: 65.3 ± 0.6, +30.8 ± 0.6